Isomers by computed energy, eV (gas phase, electronic energies; best shapes found; from a machine-learned potential)

C=C(Cl)C(=C)C(=O)Cl < C=C(Cl)C(=C=O)CCl < C=C=C(CCl)C(=O)Cl < C#C/C(CCl)=C(\O)Cl
0.00, 0.35 ± 0.02, 0.47 ± 0.02, 1.15 ± 0.02

CN1CCC(Cl)C1=O < COC1=NCC(Cl)C1 < COC1=NCCC1Cl < C=N/C(OC)=C(\C)Cl < C=CC(Cl)(N=C)OC < C=NC(OC)C(=C)Cl
0.00, 0.74 ± 0.02, 0.82 ± 0.02, 2.02 ± 0.02, 2.14 ± 0.02, 2.27 ± 0.02

O=C(Cl)N1CCC1 < O=C(Cl)C1CNC1 < OC1(Cl)C2CN1C2
0.00, 0.54 ± 0.02, 2.37 ± 0.02

S=C1COSOS1 < Sc1cosos1 < C=C([S-])SO[S+]=O
0.00, 0.23 ± 0.02, 0.91 ± 0.09

N=C=CC1N=CN(P)CCS1 < CCS/C(C#CN)=N/C=N/P < NC#CC1N=CN(P)CCS1 < N=C=C=CSCCN(P)C=N < N[C]/C=C1\N=CN(P)CCS1 < NC=C=C/N=C\N(P)CC=S < C=CN(P)/C=N\C(S)C#CN
0.00, 0.47 ± 0.03, 0.60 ± 0.03, 0.68 ± 0.03, 0.76 ± 0.03, 1.16 ± 0.03, 1.33 ± 0.03

CC1OC(C)(C)CC1=S < CC1=C[C@](C)(S)[C@H](C)O1 < C/C=C(\S)CCC(C)=O < C=C1SC(C)(C)OC1C < C/C=C(/S)CCC(C)=O < C=C1SC[C@H](C)O[C@H]1C < C=C(C)OC(C)C(=C)S
0.00, 0.04 ± 0.03, 0.10 ± 0.03, 0.13 ± 0.03, 0.17 ± 0.03, 0.34 ± 0.03, 0.93 ± 0.03